[R]C(C=C)S(C)=O ([1,3] hydrogen shift): computed barriers for 44 substituents R (gas phase, no zero-point energy; lowest routes found)

R = fluoromethyl: C=CC(CF)S(C)=O → C=C[C-](CF)[S+](C)O

R,barrier / kJ/mol,reaction energy / kJ/mol
formyl,179 ± 2,+49 ± 2
cyano,185 ± 2,+63 ± 2
propynyl,188 ± 3,+83 ± 3
silyl,191 ± 2,+73 ± 2
ethynyl,191 ± 2,+84 ± 2
trifluoromethyl,194 ± 3,+87 ± 3
methylsulfonyl,194 ± 3,+74 ± 3
trifluoromethoxy,195 ± 3,+104 ± 3
chloro,195 ± 2,+98 ± 2
methoxycarbonyl,195 ± 3,+59 ± 3
methylsulfinyl,195 ± 3,+78 ± 3
2-furyl,198 ± 3,+85 ± 3
methylthio,199 ± 2,+85 ± 2
dimethylphosphino,199 ± 3,+93 ± 3
H,201 ± 2,+96 ± 2
bromo,201 ± 2,+103 ± 2
vinyl,201 ± 2,+86 ± 2
4-methoxyphenyl,204 ± 4,+96 ± 4
chloromethyl,204 ± 3,+88 ± 2
methoxy,205 ± 2,+101 ± 2
mercapto,205 ± 2,+94 ± 2
trimethylsilyl,205 ± 3,+88 ± 3
dihydroxyboryl,206 ± 3,+89 ± 3
4-pyridyl,206 ± 4,+91 ± 4
2-thienyl,207 ± 3,+94 ± 3
methoxymethyl,209 ± 3,+95 ± 3
phenoxy,209 ± 4,+93 ± 4
fluoro,210 ± 2,+104 ± 2
cyanomethyl,210 ± 3,+96 ± 3
difluoromethyl,212 ± 3,+91 ± 3
cyclopropyl,214 ± 3,+102 ± 3
oxiranyl,214 ± 3,+100 ± 3
isopropyl,215 ± 3,+100 ± 3
4-fluorophenyl,217 ± 4,+96 ± 4
allyl,219 ± 3,+96 ± 3
ethyl,219 ± 2,+98 ± 2
hydroxymethyl,221 ± 2,+108 ± 2
acetyl,221 ± 3,+78 ± 3
acetoxy,222 ± 3,+94 ± 3
benzyl,222 ± 4,+97 ± 4
methyl,225 ± 2,+98 ± 2
hydroxy,227 ± 2,+113 ± 2
fluoromethyl,228 ± 2,+93 ± 2
carboxymethyl,229 ± 3,+86 ± 3